Calculated reactions (gas phase, no zero-point energy; ±2 kcal/mol)

# CC1(C(=O)N=O)CCN1

| product | barrier (kcal/mol) | kind |
|---|---|---|
| CC1=[NH+]CC1.O=C=N[O-] | 26.7 | dissociation |
| CC1=[NH+]CCN([O-])C1=O | 57.9 | [1,3] shift of a group |
| C=C(C)C(=O)N=O.C=N | 62.1 | retro-[2+2] cycloaddition |